Computed reactions, easiest found (gas phase, no zero-point energy; reactants and products apart; closed-shell steps only; machine-learned potential)

CSC[Si](C)(O)OCCO
1. C=CO.CSC[Si](C)(O)O; energy change 10.4 ± 0.7 kcal/mol, Ea = 75.1 ± 0.7 kcal/mol
2. CSC[SiH](C)O.O=CCO; energy change 49.6 ± 0.7 kcal/mol, Ea = 76.1 ± 0.7 kcal/mol
3. C=CO[Si](C)(O)CSC.O; energy change 10.9 ± 0.7 kcal/mol, Ea = 76.9 ± 0.7 kcal/mol  (loss of water)
4. C=O.CO[Si](C)(O)CSC; energy change 22.9 ± 0.7 kcal/mol, Ea = 89.4 ± 0.8 kcal/mol  (loss of formaldehyde)
5. CCS[Si](C)(O)OCCO; energy change -19.2 ± 0.7 kcal/mol, Ea = 90.3 ± 0.7 kcal/mol

---

B/C(C)=C(\O)NN
1. BC(C)C(=O)NN; energy change -4.5 ± 0.5 kcal/mol, Ea = 42.6 ± 0.5 kcal/mol
2. [BH2-]=C(C)/C([OH2+])=N\N; energy change 52.0 ± 0.6 kcal/mol, Ea = 64.2 ± 0.5 kcal/mol  ([1,3] hydrogen shift)

---

C=CN1CC(C)=C(O[SiH3])O1
1. CC1(C(=O)O[SiH3])CC=NC1; energy change -73.7 ± 0.7 kcal/mol, Ea = 19.8 ± 2.1 kcal/mol  ([3,3] sigmatropic shift)
2. C=CN1CC1(C)C(=O)O[SiH3]; energy change -39.6 ± 0.7 kcal/mol, Ea = 23.0 ± 2.1 kcal/mol  ([1,3] shift of a group)
3. C=C.Cc1cnoc1O[SiH3]; energy change -10.0 ± 0.7 kcal/mol, Ea = 68.1 ± 0.8 kcal/mol  (loss of ethylene)

---

C=C(N)CN(C)N=C=O
1. C=C1C[NH+](C)N=C([O-])N1; energy change 1.4 ± 0.6 kcal/mol, Ea = 26.7 ± 0.7 kcal/mol
2. C=C(N)/C=[N+](C)\N=C\[O-]; energy change 13.3 ± 0.7 kcal/mol, Ea = 41.8 ± 0.7 kcal/mol  ([1,4] hydrogen shift)
3. C=NCC(=C)N.N#CO; energy change 12.2 ± 0.7 kcal/mol, Ea = 50.0 ± 0.6 kcal/mol
4. CN1CC(=N)CC(=O)N1; energy change -17.3 ± 0.6 kcal/mol, Ea = 56.1 ± 0.7 kcal/mol
5. C=NCC(=C)N.N=C=O; energy change -12.5 ± 0.7 kcal/mol, Ea = 67.0 ± 0.6 kcal/mol  (loss of isocyanic acid)

---

CC1=C=CCBC1
1. B1C=CC#CC1.C; energy change 28.7 ± 0.5 kcal/mol, Ea = 86.5 ± 0.5 kcal/mol  (loss of methane)

---

FC1=NC1(F)Br.OP1CCC1
1. OP12(CCC1)C(F)=NC2(F)Br; energy change -32.9 ± 0.8 kcal/mol, Ea = 40.7 ± 0.8 kcal/mol

---

CC#C[C@@H]1CO[C@]1(C)N
1. C=O.CC#C/C=C(/C)N; energy change 9.2 ± 0.6 kcal/mol, Ea = 37.4 ± 0.6 kcal/mol  (retro-[2+2] cycloaddition)
2. CC=C=CCOC(C)=N; energy change -8.6 ± 0.6 kcal/mol, Ea = 41.1 ± 0.6 kcal/mol
3. C=CC#CC.CC(N)=O; energy change -9.1 ± 0.6 kcal/mol, Ea = 45.6 ± 0.6 kcal/mol  (retro-[2+2] cycloaddition)
4. CC#CC(CO)C(C)=N; energy change -7.7 ± 0.6 kcal/mol, Ea = 54.0 ± 0.6 kcal/mol

---

C=C=C1CC1Cl.CCNC(F)=S
1. CC/N=C(/F)S/C(C)=C1/CC1Cl; energy change -24.2 ± 0.9 kcal/mol, Ea = 39.9 ± 0.8 kcal/mol  (addition)
2. C=C[C@@]1(S/C(F)=N\CC)C[C@H]1Cl; energy change -30.5 ± 0.8 kcal/mol, Ea = 40.5 ± 0.9 kcal/mol  (addition)
3. C#C[C@@]1(S[C@@H](F)NCC)C[C@H]1Cl; energy change -9.5 ± 0.8 kcal/mol, Ea = 40.8 ± 0.9 kcal/mol  (addition)
4. CC/N=C(/F)SC/C=C1\CC1Cl; energy change -21.0 ± 0.9 kcal/mol, Ea = 42.5 ± 0.8 kcal/mol  (addition)
5. C=C(C1=C[C@@H]1Cl)[C@](F)(S)NCC; energy change -9.5 ± 0.8 kcal/mol, Ea = 44.8 ± 0.8 kcal/mol  (addition)

---

C=C(NCC)C(C)[SiH3]
1. C=C.CC(=N)C(C)[SiH3]; energy change 16.9 ± 0.6 kcal/mol, Ea = 56.9 ± 0.6 kcal/mol  (loss of ethylene)
2. CC/N=C(/C)C(C)[SiH3]; energy change -2.8 ± 0.6 kcal/mol, Ea = 61.7 ± 0.6 kcal/mol  ([1,3] hydrogen shift)
3. C=C.C=C(N)C(C)[SiH3]; energy change 21.5 ± 0.6 kcal/mol, Ea = 79.9 ± 0.6 kcal/mol  (loss of ethylene)
4. C=C=NCC.CC[SiH3]; energy change 29.5 ± 0.6 kcal/mol, Ea = 99.2 ± 0.6 kcal/mol

---

CC[C@@]12CO[C@@H]1CO2
1. C=COCC(=O)CC; energy change -24.2 ± 0.3 kcal/mol, Ea = 49.2 ± 2.0 kcal/mol
2. C=O.CCC1=COC1; energy change 17.4 ± 0.3 kcal/mol, Ea = 65.0 ± 2.0 kcal/mol  (retro-[2+2] cycloaddition)
3. C/C=C1/COC1CO; energy change -8.2 ± 0.3 kcal/mol, Ea = 67.0 ± 0.3 kcal/mol
4. C=O.CCC1=CCO1; energy change 13.2 ± 0.3 kcal/mol, Ea = 68.9 ± 2.1 kcal/mol  (retro-[2+2] cycloaddition)
5. CC[C@@]12CO[C@@H](C1)O2; energy change -15.6 ± 0.3 kcal/mol, Ea = 80.7 ± 0.4 kcal/mol

---

C[C@H](S)[C@H](C)C(C)(C)N
1. C=CC(C)C(C)(C)N.S; energy change 19.2 ± 0.6 kcal/mol, Ea = 69.5 ± 0.7 kcal/mol  (loss of hydrogen sulfide)
2. C=C(C)[C@@H](C)[C@H](C)S.N; energy change 14.2 ± 0.6 kcal/mol, Ea = 71.7 ± 0.6 kcal/mol  (loss of ammonia)
3. C.CC(=N)[C@@H](C)[C@H](C)S; energy change 10.1 ± 0.6 kcal/mol, Ea = 84.4 ± 2.1 kcal/mol  (loss of methane)
4. CC(C)C(S)C(C)(C)N; energy change 2.0 ± 0.6 kcal/mol, Ea = 86.5 ± 0.6 kcal/mol
5. CC=S.CCC(C)(C)N; energy change 19.6 ± 0.6 kcal/mol, Ea = 87.3 ± 0.6 kcal/mol
6. C.CC(C=S)C(C)(C)N; energy change 16.9 ± 0.6 kcal/mol, Ea = 88.4 ± 2.1 kcal/mol  (loss of methane)
7. CC(C)=N.CCC(C)S; energy change 12.4 ± 0.6 kcal/mol, Ea = 97.4 ± 0.6 kcal/mol

---

C/C=C\N(O)S.C/N=C1/CNO1
1. C=N[C@@]1([C@@H](C)CN(O)S)CNO1; energy change -18.0 ± 0.8 kcal/mol, Ea = 43.1 ± 0.9 kcal/mol  (addition)